Computed barriers and reaction energies (electronic energies, gas phase; products apart; closed-shell steps only; ±0.6 kcal/mol)

reactant: CN(C#N)[C@@]1(C)[C@H:2]([CH3:1])[O:3]1
product: CN(C#N)C(C)([CH:2]=[CH2:1])[OH:3]
bonds: broken C1–H4, C2–O3; formed O3–H4
barrier: 62.3 kcal/mol
reaction energy: -8.1 kcal/mol

reactant: C[C@@H]1[O:1][C@@:2]1(C)[N:3](C#N)[CH3:4]
product: CC([O:1][CH3:4])/[C:2](C)=[N:3]\C#N
bonds: broken O1–C2, N3–C4; formed O1–C4
barrier: 76.0 kcal/mol
reaction energy: -9.9 kcal/mol

* * *

reactant: CCO[CH2:1][S:2][CH2:3]CS
product: CCO[CH3:1].SC[CH:3]=[S:2]
bonds: broken C1–S2, C3–H4; formed C1–H4
barrier: 65.8 kcal/mol
reaction energy: +23.4 kcal/mol

reactant: SCCSC[O:3][CH2:2][CH3:1]
product: SCCSC[OH:3].[CH2:1]=[CH2:2]
bonds: broken C1–H4, C2–O3; formed O3–H4
barrier: 75.9 kcal/mol
reaction energy: +17.8 kcal/mol

reactant: CCOCS[CH2:1][CH2:2][SH:3]
product: CCOCS[CH:1]=[CH2:2].[SH2:3]
bonds: broken C1–H4, C2–S3; formed S3–H4
barrier: 78.0 kcal/mol
reaction energy: +22.4 kcal/mol

* * *

reactant: C=C1N[CH2:4][NH:3][C:2]1(C)N=[CH2:1]
product: C=C(N[CH:4]=[NH:3])/[C:2](C)=N\[CH3:1]
bonds: broken C2–N3, C4–H5; formed C1–H5
barrier: 37.9 kcal/mol
reaction energy: -1.7 kcal/mol

reactant: C=NC1(C)C(=C)[NH:3][CH2:2][NH:1]1
product: C=NC(C)(C(=C)[NH2:3])[N:1]=[CH2:2]
bonds: broken N1–H4, C2–N3; formed N3–H4
barrier: 60.0 kcal/mol
reaction energy: +10.8 kcal/mol

reactant: C=NC1(C)C(=C)[NH:3][CH2:2][NH:1]1
product: C=NC(C)(C(=C)[N:3]=[CH2:2])[NH2:1]
bonds: broken N1–C2, N3–H4; formed N1–H4
barrier: 65.2 kcal/mol
reaction energy: +12.2 kcal/mol

reactant: C=NC1(C)C(=[CH2:4])[NH:3][CH2:2][NH:1]1
product: C=NC(C)(C(=[NH:3])[CH3:4])[N:1]=[CH2:2]
bonds: broken N1–H5, C2–N3; formed C4–H5
barrier: 65.2 kcal/mol
reaction energy: +7.3 kcal/mol

* * *

reactant: CS[CH:2](C=[CH2:1])[O:3]C(C)=[NH:4]
product: CS/[CH:2]=C/[CH2:1][NH:4]C(C)=[O:3]
bonds: broken C2–O3; formed C1–N4
barrier: 36.5 kcal/mol
reaction energy: -18.0 kcal/mol

reactant: CC(=N)O[CH:2](C=[CH2:1])[S:3][CH3:4]
product: CC(=N)O/[CH:2]=C/[CH3:1].[S:3]=[CH2:4]
bonds: broken C2–S3, C4–H5; formed C1–H5
barrier: 42.2 kcal/mol
reaction energy: +24.3 kcal/mol

reactant: C=[CH:1][CH:2](SC)[O:3]C(C)=[NH:4]
product: C=[C:1]=[CH:2]SC.CC(=[O:3])[NH2:4]
bonds: broken C1–H5, C2–O3; formed N4–H5
barrier: 53.9 kcal/mol
reaction energy: +12.4 kcal/mol

reactant: CSC(OC(C)=[NH:3])[CH:2]=[CH2:1]
product: CS[C@@H]1OC(C)=[N:3][C@H:2]1[CH3:1]
bonds: broken N3–H4; formed C1–H4, C2–N3
barrier: 57.8 kcal/mol
reaction energy: -20.7 kcal/mol

reactant: CSC(OC(=[NH:3])[CH3:4])[CH:2]=[CH2:1]
product: CS[C@@H]1OC(=[CH2:4])[NH:3][C@@H:2]1[CH3:1]
bonds: broken C4–H5; formed C1–H5, C2–N3
barrier: 59.6 kcal/mol
reaction energy: -3.8 kcal/mol